Easiest calculated reactions found for ClCOc1ccccc1, by partner (electronic energies, gas phase; relative to the pair in contact; products in contact; ±0.8 kcal/mol)

| partner | products | barrier (kcal/mol) | reaction energy (kcal/mol) |
|---|---|---|---|
| hydronium | ClC[OH+]c1ccccc1.O | 3 | -5 |
| methoxide | CO.Cl[CH-]Oc1ccccc1 | 6 | 4 |
| fluoride | FCOc1ccccc1.[Cl-] | 10 | -24 |
| nitrite | O=NOCOc1ccccc1.[Cl-] | 14 | -9 |
| methoxymethyl cation | C=O.C[O+](CCl)c1ccccc1 | 55 | 8 |